Lowest calculated barriers found (gas phase, electronic energies; products apart; closed-shell steps only; from a machine-learned potential)

CC#COC1(CC)BC1

| product | barrier (kcal/mol) | reaction energy (kcal/mol) | kind |
|---|---|---|---|
| CC=C=O.CCC1=CB1 | 19.8 ± 0.6 | -34.6 ± 0.6 |  |

C=C(N)/C(=C/C)C(C)(C)NN

| product | barrier (kcal/mol) | reaction energy (kcal/mol) | kind |
|---|---|---|---|
| C/C=C(/C(C)=N)C(C)(C)NN | 66.5 ± 0.8 | -1.3 ± 0.8 | [1,3] hydrogen shift |
| CCC1(C(C)(C)NN)CC1=N | 84.7 ± 2.2 | 17.6 ± 0.8 |  |
| C=C(N)C(=C(C)C)C(C)NN | 98.3 ± 2.1 | -1.9 ± 0.8 |  |

CPCC(=C=O)CBr

| product | barrier (kcal/mol) | reaction energy (kcal/mol) | kind |
|---|---|---|---|
| C=C(CPC)C(=O)Br | 29.6 ± 0.6 | -10.3 ± 0.6 | [1,3] shift of a group |
| CP1CC1(C=O)CBr | 35.3 ± 0.6 | -6.9 ± 0.6 |  |
| C=C(C=O)CBr.C=P | 51.2 ± 0.6 | 27.3 ± 0.6 |  |
| CP1CC(CBr)C1=O | 52.3 ± 0.6 | -10.6 ± 0.6 |  |
| C=C(CBr)C(=O)PC | 53.9 ± 0.7 | -3.9 ± 0.6 | [1,3] shift of a group |
| CP/C=C\CBr.[C-]#[O+] | 75.9 ± 0.6 | 1.5 ± 0.6 | loss of carbon monoxide |

C[C@@]1(F)CO[C@H]1O

| product | barrier (kcal/mol) | reaction energy (kcal/mol) | kind |
|---|---|---|---|
| CC(F)(C=O)CO | 41.2 ± 0.5 | -10.3 ± 0.5 |  |
| C=C(C)F.O=CO | 61.5 ± 0.6 | -8.5 ± 0.5 | retro-[2+2] cycloaddition |
| CC(F)COC=O | 81.7 ± 0.5 | -21.2 ± 0.5 |  |